Loss of isocyanic acid, calculated barrier (electronic energies, gas phase; closed-shell steps only; from a machine-learned potential)

barrier in kJ/mol
CNSN=C=O>>CN=S.N=C=O  223 ± 9
CSCC(=O)C(=N)O>>CSCC=O.N=C=O  373 ± 2
COC(CC(=N)O)N=N>>COC(C)N=N.N=C=O  370 ± 3
CC(SSSN)C(=N)O>>CCSSSN.N=C=O  356 ± 3
CC(C)(O)C(=S)COC=N>>C=C(S)C(C)(C)O.N=C=O  223 ± 3
COC(=O)OC(C)([SiH3])C(N)=O>>COC(=O)OC(C)[SiH3].N=C=O  378 ± 3
CNSN=C=O>>C=[NH+][S-].N=C=O  218 ± 2